Calculated relative energies of isomers, kJ/mol (gas phase, no zero-point energy; best shapes found; machine-learned potential, ±3 kJ/mol)

COC1(C)CSC(C)(C)S1 < COC1CSC(C)(C)SC1 < C=C(CSC(C)(C)S)OC
0, 10, 76

---

C[C@@H]1CCCC(F)=N[C@]1(C)O < CC[C@@H](C)[C@]1(C)N=C(F)CO1 < CC[C@@H](C)/C(C)=N\[C@@H](F)C=O < CCC(C)/C(C)=N/C(F)=C\O < CCC(C)/C(C)=N\C(F)=C/O < C=C(/N=C(/F)CO)C(C)CC < CC[C@@H](C)/C(C)=N/[C@]1(F)CO1 < CC[C@@H](C)/C(C)=N\[C@@]1(F)CO1
0, 34, 83, 96, 100, 103, 140, 141